Isomers by computed energy, kcal/mol (gas phase, electronic energies; best shapes found; ±0.6 kcal/mol)

C=C1CC(N)N1PCl  0
C=C1CC(N)[PH](Cl)=N1  0
NC1CC(CCl)=NP1  1
C=C1CC(N)PN1Cl  30
CC1=[N+](Cl)[P-]C(N)C1  45
C=C(C)N(Cl)PC=N  45
C=C(CC=N)N(P)Cl  49

C=CC(C)C=C=O  0
CC1CCC1=C=O  6
C[C@H]1C(=C=O)[C@@H]1C  11
C/C=C1\C(=O)C1C  24
C=CC(C)C#CO  31
C[C@H]1C2=C(O)[C@]21C  52

C[C@]1(CO)N=CC[C@H]1O  0
C[C@@]12CO[C@@H](C[C@H]1O)N2  2
C/C(CO)=N\CCC=O  10
C/C=N\C(C)(C=O)CO  15
CC(CO)/N=C\CC=O  17

CC1(F)CC(=N)CCS1  0
CC(C)(F)SCCC#N  3
CC1(F)CC(N)=CCS1  3
CCSC(C)(F)CC#N  6
CC(F)CC(=N)CC=S  22
C=CC(=N)CC(C)(F)S  22
C=C(F)CC(=N)CCS  24

C=N/C(C#N)=C/C  0
C=C/C(C#N)=N/C  2
CC1CN=C1C#N  9
C/C=C1\[C]NC=N1  24
C/C=C1/N=CC1=N  25
C#[N+][C-](C#N)CC  30
C=CC(=C=N)N=C  31

CC[C@]1(S)COC[C@@H](C)N1C  0
C=C(C)N(C)C(S)(CC)CO  11
CCC([S-])(CO)[N+](C)=C(C)C  21